Substituent effects on [R]COC(=O)OC with dimethylamine, computed (gas phase, electronic energies; reactants and products apart; lowest routes found; from a machine-learned potential, ±0.8 kcal/mol)

R = allyl: C=CCCOC(=O)OC.CNC → C=CCCO.COC(=O)N(C)C

R,barrier / kcal/mol,reaction energy / kcal/mol
mercapto,27.8,-6.0
formyl,29.7,-8.8
ethynyl,30.5,-6.5
fluoromethyl,33.0,-6.7
aminomethyl,34.5,-6.4
allyl,34.6,-5.7
ethyl,34.7,-4.2